Lowest calculated barriers found (gas phase, no zero-point energy; reactants and products apart; closed-shell steps only; ±3 kJ/mol)

From C=C=C=NC(C)=C=C(C)C

| product | reaction energy (kJ/mol) | barrier (kJ/mol) |
|---|---|---|
| C=C(C#N)C(C)(C)C#CC | -184 | 67 |
| C=C=C1N=C(C)C1=C(C)C | -84 | 102 |
| C=C=C=C(C)C.C=CC#N | -41 | 173 |

From CP(C)C(Cl)CC(=O)O

| product | reaction energy (kJ/mol) | barrier (kJ/mol) |
|---|---|---|
| CP(C)/C=C/C(=O)O.Cl | 69 | 189 |
| CP(C)/C=C\C(=O)O.Cl | 76 | 238 |
| CP(C)C(Cl)C=C(O)O | 98 | 312 |
| CP(C)C(CCl)C(=O)O | 6 | 327 |
| CP(C)C(Cl)C=C=O.O | 164 | 329 |
| CP1CC(=O)CC1Cl.O | 68 | 355 |
| CP1CC(O)(O)CC1Cl | 38 | 362 |

From Fc1ccc(C(Cl)CBr)cc1

| product | reaction energy (kJ/mol) | barrier (kJ/mol) |
|---|---|---|
| Cl.Fc1ccc(/C=C/Br)cc1 | 75 | 233 |
| Br.C=C(Cl)c1ccc(F)cc1 | 79 | 268 |

From CC(Cl)C(F)F

| product | reaction energy (kJ/mol) | barrier (kJ/mol) |
|---|---|---|
| C=CC(F)F.Cl | 87 | 273 |
| C[C@H](F)[C@@H](F)Cl | 26 | 281 |
| C/C(Cl)=C\F.F | 90 | 304 |
| C/C(Cl)=C/F.F | 90 | 306 |
| CC=C(F)F.Cl | 94 | 311 |
| FC(F)CCCl | -1 | 339 |
| CC(F)(Cl)CF | 19 | 429 |

From CC(Cl)CO.F

| product | reaction energy (kJ/mol) | barrier (kJ/mol) |
|---|---|---|
| CC(Cl)CF.O | 4 | 278 |

From Br.CC(=O)NC(C)Cl

| product | reaction energy (kJ/mol) | barrier (kJ/mol) |
|---|---|---|
| C[C@H](Cl)N[C@](C)(O)Br | 14 | 41 |